Lowest calculated barriers found (gas phase, no zero-point energy; reactants and products apart; closed-shell steps only; from a machine-learned potential)

CB1CNO1.O=C=C1OC1=S

| product | reaction energy (kcal/mol) | barrier (kcal/mol) | kind |
|---|---|---|---|
| CB1ONCC(=O)C(=C=S)O1 | -100 ± 1 | 19 ± 1 |  |

---

CC1=C[C@@H](C)[C@@H](O)S1

| product | reaction energy (kcal/mol) | barrier (kcal/mol) | kind |
|---|---|---|---|
| CC(=S)CC(C)C=O | 8 ± 1 | 43 ± 1 |  |
| C/C(S)=C/C(C)C=O | 11 ± 1 | 48 ± 1 |  |
| CC/C=C(/C)SC=O | 7 ± 1 | 90 ± 1 |  |

---

C=CNC(F)F.CCSN[SiH3]

| product | reaction energy (kcal/mol) | barrier (kcal/mol) | kind |
|---|---|---|---|
| CCSN([SiH3])C(C)NC(F)F | -20 ± 1 | 46 ± 1 | addition |
| CCSCC(N[SiH3])NC(F)F | -26 ± 1 | 55 ± 1 |  |
| CCSN([SiH3])CCNC(F)F | -16 ± 1 | 62 ± 1 | addition |
| CCC(CSN[SiH3])NC(F)F | -21 ± 1 | 64 ± 1 |  |

---

C=C(F)[C@@H]1O[C@@H]1C

| product | reaction energy (kcal/mol) | barrier (kcal/mol) | kind |
|---|---|---|---|
| C=CO/C=C(\C)F | -2 ± 1 | 47 ± 1 |  |
| C=C(F)CC(C)=O | -25 ± 1 | 52 ± 2 |  |
| C=CC(O)C(=C)F | -6 ± 1 | 62 ± 1 |  |
| C#C[C@@H]1O[C@@H]1C.F | 28 ± 1 | 78 ± 1 | loss of hydrogen fluoride |
| C[C@H]1O[C@@]2(F)C[C@@H]12 | 10 ± 1 | 85 ± 2 |  |

---

ClC1=NOCC1

| product | reaction energy (kcal/mol) | barrier (kcal/mol) | kind |
|---|---|---|---|
| C=O.ClC1=NC1 | 29 ± 1 | 72 ± 2 | loss of formaldehyde |
| ClC1=CC[OH+][N-]1 | 58 ± 1 | 72 ± 1 | hydrogen shift |
| C/C=C(/Cl)N=O | 21 ± 1 | 80 ± 1 |  |
| C=CC(Cl)N=O | 27 ± 1 | 87 ± 1 |  |

---

C=C/C=C/SN.ClNC1CO1

| product | reaction energy (kcal/mol) | barrier (kcal/mol) | kind |
|---|---|---|---|
| C=C[C@@H](C=S=N)C[C@H](O)NCl | -21 ± 1 | 47 ± 1 |  |
| C/C=C\[C@@H](SN)[C@]1(NCl)CO1 | -22 ± 1 | 54 ± 1 | addition |
| NSC/C=C\C[C@@H]1O[C@H]1NCl | -23 ± 1 | 56 ± 1 | addition |
| NSC/C=C\CC1(NCl)CO1 | -23 ± 1 | 60 ± 1 | addition |

---

C/C(=C\CN)C(F)(S)C=C=S

| product | reaction energy (kcal/mol) | barrier (kcal/mol) | kind |
|---|---|---|---|
| C/C(=C\CN)C(=S)C=C=S.F | 0 ± 1 | 39 ± 1 | loss of hydrogen fluoride |
| C/C(=C\CN)C(F)=S.C=C=S | 11 ± 1 | 44 ± 1 |  |
| C#CS.C/C(=C\CN)C(F)=S | 27 ± 1 | 48 ± 1 |  |
| CC1=C(CN)C(=S)CC1(F)S | -36 ± 1 | 49 ± 1 |  |
| C[C@@]1(CCN)S[C@]1(F)C=C=S | -5 ± 1 | 52 ± 1 |  |
| C/C(=C\CN)C1(F)CC(=S)S1 | -18 ± 1 | 53 ± 1 |  |
| NC/C=C1\CC(S)=CC1(F)S | -22 ± 1 | 54 ± 1 |  |
| C/C=C\CN.FC(=S)C=C=S | 13 ± 1 | 78 ± 1 |  |

---

C#CC1COB(S)SS1

| product | reaction energy (kcal/mol) | barrier (kcal/mol) | kind |
|---|---|---|---|
| C#CC1COB(S)S1=S | 22 ± 1 | 52 ± 2 | [1,2] shift of a group |
| C#CC1COB(SS)S1 | 0 ± 1 | 58 ± 2 |  |
| C#CC(=C)SSB(O)S | 1 ± 1 | 77 ± 1 |  |